[R]C1CSCS1: computed barriers against R (electronic energies, gas phase; products apart; closed-shell steps only; lowest routes found; ±0.7 kcal/mol)

R = chloromethyl: ClCC1CSCS1 → C=S.ClCC1CS1

R,barrier relative to R = H / kcal/mol,reaction energy / kcal/mol
isopropyl,-2.1,40.4
dimethylphosphino,-1.5,41.2
methyl,-0.7,41.6
H,0.0,42.6
chloromethyl,1.2,43.0
trifluoromethyl,2.7,42.0
2-thienyl,2.7,41.5
fluoromethyl,3.5,43.1
acetoxy,4.6,45.1
(R = H: 72.6 kcal/mol)